Calculated reaction path (electronic energies, gas phase; machine-learned potential, ±0.02 eV)

C=CC/C=C\C=C/CC → CCC=C=C[C@H]1C[C@H]1C

Start (Å)
C -0.59 -1.47 1.11
C -0.17 -0.23 0.78
C -0.88 0.71 -0.07
C -0.44 1.93 -0.40
C -1.85 -2.15 0.67
C -1.56 -3.44 -0.09
C 0.86 2.56 0.02
C 1.87 2.52 -1.09
C 3.06 1.94 -0.99
H 0.05 -2.06 1.75
H 0.78 0.08 1.18
H -1.83 0.40 -0.47
H -1.06 2.53 -1.07
H -2.45 -2.39 1.56
H -2.47 -1.49 0.06
H -0.96 -4.12 0.52
H -2.47 -3.95 -0.38
H -0.99 -3.23 -1.00
H 0.67 3.60 0.29
H 1.27 2.08 0.90
H 1.58 2.98 -2.03
H 3.75 1.92 -1.83
H 3.37 1.46 -0.08

Saddle point (Å), 2.17 eV above the start
C 0.07 -1.31 0.53
C 0.11 -0.37 -0.40
C -0.63 0.49 -1.19
C -0.51 1.87 -1.10
C -1.19 -1.78 1.21
C -1.50 -3.24 0.87
C 0.13 2.62 0.01
C 1.35 2.35 -0.79
C 2.19 1.25 -0.46
H 0.99 -1.80 0.83
H 1.40 0.21 -0.58
H -1.06 0.09 -2.10
H -0.91 2.47 -1.91
H -1.08 -1.68 2.29
H -2.02 -1.14 0.91
H -0.67 -3.89 1.15
H -2.39 -3.58 1.39
H -1.67 -3.35 -0.20
H -0.18 3.66 0.09
H 0.12 2.11 0.97
H 1.54 2.95 -1.66
H 3.04 1.09 -1.10
H 2.40 1.12 0.60

Product (Å), 0.73 eV from the start
C -0.40 -1.37 0.55
C -0.34 -0.49 -0.42
C -0.27 0.39 -1.39
C 0.02 1.84 -1.20
C -1.66 -1.76 1.27
C -1.99 -3.23 1.06
C 0.34 2.40 0.15
C 1.42 2.32 -0.88
C 2.56 1.35 -0.70
H 0.51 -1.88 0.85
H 2.21 0.42 -0.24
H -0.41 0.05 -2.41
H -0.53 2.48 -1.87
H -1.54 -1.57 2.33
H -2.48 -1.13 0.92
H -1.17 -3.87 1.40
H -2.89 -3.52 1.61
H -2.16 -3.44 0.00
H -0.07 3.37 0.40
H 0.38 1.69 0.97
H 1.70 3.25 -1.35
H 3.02 1.09 -1.65
H 3.32 1.77 -0.05

Bond lengths, start to saddle to product (Å; atoms in order): C2-H11 1.08, 1.43, 2.71; C4-C8 2.48, 1.95, 1.52; C9-H11 3.66, 1.31, 1.09


C=C(C)/C=C/C.[F-] → C=C[CH-]C(=C)C.F (hydrogen transfer between molecules)

Start (Å)
C -0.40 -0.21 -0.59
C -0.75 -0.03 0.70
C -2.01 -0.47 1.33
C 0.87 0.19 -1.18
C 1.90 0.84 -0.29
C 1.13 -0.01 -2.48
H -1.10 -0.69 -1.26
H -0.04 0.44 1.37
H -2.65 -1.00 0.62
H -2.56 0.39 1.72
H -1.76 -1.11 2.23
H 1.51 1.76 0.14
H 2.16 0.18 0.54
H 2.80 1.08 -0.85
H 0.40 -0.48 -3.12
H 2.07 0.29 -2.92
F -1.19 -1.82 3.65

Saddle point (Å), 0.16 eV above the start
C -0.39 -0.18 -0.57
C -0.80 0.09 0.70
C -2.00 -0.35 1.36
C 0.89 0.19 -1.14
C 1.86 0.94 -0.27
C 1.23 -0.11 -2.41
H -1.06 -0.73 -1.22
H -0.10 0.65 1.32
H -2.78 -0.69 0.68
H -2.39 0.37 2.08
H -1.69 -1.44 2.18
H 1.44 1.89 0.07
H 2.12 0.37 0.62
H 2.78 1.16 -0.83
H 0.56 -0.66 -3.05
H 2.20 0.18 -2.81
F -1.49 -2.32 2.90

Product (Å), 0.11 eV from the start
C -0.40 -0.17 -0.59
C -0.83 0.14 0.68
C -2.02 -0.23 1.33
C 0.87 0.18 -1.15
C 1.84 0.95 -0.29
C 1.25 -0.13 -2.41
H -1.07 -0.73 -1.24
H -0.13 0.71 1.29
H -2.83 -0.64 0.72
H -2.34 0.36 2.18
H -1.60 -1.60 2.27
H 1.41 1.90 0.04
H 2.10 0.38 0.61
H 2.76 1.16 -0.84
H 0.60 -0.69 -3.07
H 2.22 0.16 -2.80
F -1.44 -2.38 2.86

Bond lengths, start to saddle to product (Å; atoms in order): C3-H11 1.13, 1.39, 1.72; H11-F17 1.68, 1.16, 0.99